Easiest reactions found, calculated (gas phase, electronic energies; relative to the pair in contact; products in contact; closed-shell steps only; from a machine-learned potential, ±3 kJ/mol)

Start: O=C/C=C/CC(=O)O.[Br-]

| product | barrier (kJ/mol) | reaction energy (kJ/mol) |
|---|---|---|
| Br.O=C/C=C/CC(=O)[O-] | 258 | +114 |